Lowest calculated barriers found (electronic energies, gas phase; reactants and products apart; closed-shell steps only)

# COC(=O)OC.N.O

| product | reaction energy (kcal/mol) | barrier (kcal/mol) | kind |
|---|---|---|---|
| COC(O)(O)OC.N | +6.6 ± 0.6 | 32.2 ± 0.6 | addition |

---

# C[C@]1(O)CN[C@@H]1O

| product | reaction energy (kcal/mol) | barrier (kcal/mol) | kind |
|---|---|---|---|
| CC(O)(C=O)CN | -14.4 ± 0.5 | 40.6 ± 0.5 |  |
| CNC(O)C(C)=O | -13.9 ± 0.5 | 79.0 ± 0.5 |  |

---

# C=CC(=O)O.C=CC1CON1

| product | reaction energy (kcal/mol) | barrier (kcal/mol) | kind |
|---|---|---|---|
| O=C(O)C1CC/C=C/NOC1 | -25.3 ± 0.8 | 48.0 ± 2.1 |  |
| C=CC(=O)OCCC1CON1 | -16.8 ± 0.8 | 53.7 ± 0.8 | addition |

---

# C=COC.COC(=O)OC

| product | reaction energy (kcal/mol) | barrier (kcal/mol) | kind |
|---|---|---|---|
| COC1CC(OC)(OC)O1 | +7.9 ± 0.4 | 51.0 ± 0.4 | [2+2] cycloaddition |
| CCC(OC)OC(=O)OC | -29.9 ± 0.4 | 71.3 ± 0.4 |  |
| CO.CO/C=C\C(=O)OC | +7.1 ± 0.4 | 77.9 ± 0.4 |  |
| COC(CC=O)(OC)OC | +1.1 ± 0.4 | 87.9 ± 0.4 |  |